Calculated reactions, lowest barriers found (electronic energies, gas phase; reactants and products apart; closed-shell steps only)

**O=C1CCC(=S)C1S**
1. O=C1CC[C@@]2(S)S[C@@H]12; activation energy 133 ± 2 kJ/mol, energy change -7 ± 2 kJ/mol
2. O[C@@]12CCC(=S)[C@@H]1S2; activation energy 146 ± 2 kJ/mol, energy change 20 ± 2 kJ/mol
3. O=C=CC/C(S)=C\S; activation energy 250 ± 2 kJ/mol, energy change 98 ± 2 kJ/mol
4. OC1=C(S)C(=S)CC1; activation energy 274 ± 2 kJ/mol, energy change -32 ± 2 kJ/mol  ([1,3] hydrogen shift)
5. O=CCCC(=S)C=S; activation energy 288 ± 2 kJ/mol, energy change 84 ± 2 kJ/mol
6. CCC(=O)C1SC1=S; activation energy 305 ± 2 kJ/mol, energy change 58 ± 2 kJ/mol
7. OC1=CCC(=S)C1S; activation energy 314 ± 2 kJ/mol, energy change 36 ± 2 kJ/mol  ([1,3] hydrogen shift)

**CC1=C(Cl)C(C)CCO1**
1. C/C=C(\Cl)C(C)=O.C=C; activation energy 217 ± 3 kJ/mol, energy change 113 ± 3 kJ/mol  (retro-[4+2] cycloaddition)
2. C=C[C@@H](C)[C@H](Cl)C(C)=O; activation energy 295 ± 3 kJ/mol, energy change 22 ± 3 kJ/mol
3. C=C[C@@H](C)[C@@H](Cl)C(C)=O; activation energy 304 ± 3 kJ/mol, energy change 18 ± 3 kJ/mol
4. C=CC(C)/C(Cl)=C(/C)O; activation energy 333 ± 3 kJ/mol, energy change 64 ± 3 kJ/mol
5. C=C=C(Cl)C(C)CCO; activation energy 353 ± 3 kJ/mol, energy change 143 ± 3 kJ/mol
6. CC1=C(C(C)Cl)CCO1; activation energy 359 ± 3 kJ/mol, energy change 3 ± 3 kJ/mol
7. C/C(Cl)=C1\OCCC1C; activation energy 390 ± 3 kJ/mol, energy change 14 ± 3 kJ/mol
8. C/C=C(\Cl)C(C)CC=O; activation energy 436 ± 3 kJ/mol, energy change 29 ± 3 kJ/mol

**CCC(F)C#CSC**
1. C=C.CSC=C=CF; activation energy 252 ± 2 kJ/mol, energy change 124 ± 2 kJ/mol  (loss of ethylene)
2. CCC#C[C]SC.F; activation energy 259 ± 2 kJ/mol, energy change 186 ± 2 kJ/mol  (loss of hydrogen fluoride)
3. C/C=C/C#CSC.F; activation energy 259 ± 2 kJ/mol, energy change 37 ± 2 kJ/mol  (loss of hydrogen fluoride)
4. CCC(F)C(C)=C=S; activation energy 272 ± 9 kJ/mol, energy change -69 ± 2 kJ/mol  ([1,3] shift of a group)
5. CCC(F)C1=C(C)S1; activation energy 274 ± 2 kJ/mol, energy change 30 ± 2 kJ/mol
6. CSC1=CC(F)CC1; activation energy 321 ± 9 kJ/mol, energy change -144 ± 2 kJ/mol

**CS(=O)(=O)CO[N+](=O)[O-].O**
1. CS(=O)(=O)CO.O=[N+]([O-])O; activation energy 186 ± 3 kJ/mol, energy change -9 ± 3 kJ/mol